Isomers, calculated energies in kcal/mol (gas phase, electronic energies; best shapes found)

C/C=C1C(C)=CC/1=N\O  0
C/C=C1C(C)=CC/1=N/O  2 ± 1
C/C=C1\C(N=O)=CC1C  21 ± 1
CC=C=C(/C=C/C)N=O  22 ± 1
CCC1=C(C)C=C1N=O  44 ± 2

---

C=C1C=NC(CC)O1  0
C=C=CN(C=O)CC  17 ± 1
C#C[CH-]/[N+](=C\O)CC  65 ± 1

---

CCC(N)C(=N)CCN  0
CCC(N)/C(N)=C\CN  4 ± 1
CC/C(N)=C(/[NH3+])[CH-]CN  52 ± 1
CCC(N)/C([NH3+])=[C-]\CN  68 ± 1

---

CN(C=O)C/C=C/Cl  0
CN1CC=C(O)C1Cl  2 ± 1
CN1CC=C(Cl)C1O  6 ± 1
CN1C=C(Cl)C(O)C1  8 ± 1
CNC/C=C(/Cl)C=O  17 ± 1
CN1CC[C@@]2(Cl)O[C@@H]12  22 ± 1
CN1CC1/C(Cl)=C\O  26 ± 1